Calculated reactions, lowest barriers found (gas phase, electronic energies; products apart; machine-learned potential)

From COC(O)(CC(F)F)c1ccncc1

| product | reaction energy (kJ/mol) | barrier (kJ/mol) | kind |
|---|---|---|---|
| CO.O=C(CC(F)F)c1ccncc1 | 55 ± 4 | 204 ± 4 | loss of methanol |
| CO.O/C(=C\C(F)F)c1ccncc1 | 92 ± 4 | 276 ± 4 | loss of methanol |
| C=O.O/C(CC(F)F)=C1/C=CN=CC1 | 186 ± 4 | 294 ± 4 | loss of formaldehyde |
| COC(=O)CC(F)F.c1ccncc1 | 3 ± 4 | 350 ± 4 |  |

From COC(O)(CO)CC#N

| product | reaction energy (kJ/mol) | barrier (kJ/mol) | kind |
|---|---|---|---|
| CO.N#CCC(=O)CO | 65 ± 3 | 181 ± 3 | loss of methanol |
| C=C=N.COC(=O)CO | 109 ± 3 | 195 ± 3 |  |
| COC1(O)COC(=N)C1 | 2 ± 3 | 283 ± 3 |  |
| CO/C(=C/O)CC#N.O | 95 ± 3 | 309 ± 3 | loss of water |
| CO.COC(=O)CC#N | 28 ± 3 | 389 ± 3 | loss of methanol |

From C#CC(O)(CC(=C)C)OC

| product | reaction energy (kJ/mol) | barrier (kJ/mol) | kind |
|---|---|---|---|
| C#CC(=O)CC(=C)C.CO | 51 ± 2 | 189 ± 2 | loss of methanol |
| C#C.C=C(C)CC(=O)OC | -6 ± 2 | 264 ± 2 | loss of acetylene |
| C=C1C=C(C)CC1(O)OC | -158 ± 2 | 301 ± 2 |  |
| C#C.C=C(C)/C=C(/O)OC | 100 ± 2 | 313 ± 2 | loss of acetylene |
| C#C/C(=C/C(=C)C)OC.O | 58 ± 2 | 323 ± 2 | loss of water |
| C#C[C@@]1(OC)C[C@H](C)CO1 | -28 ± 2 | 347 ± 2 |  |

From COCCC(O)(OC)C(C)(C)C

| product | reaction energy (kJ/mol) | barrier (kJ/mol) | kind |
|---|---|---|---|
| CO.COCCC(=O)C(C)(C)C | 25 ± 2 | 190 ± 2 | loss of methanol |
| CCOC.COC(=O)C(C)(C)C | -33 ± 2 | 313 ± 2 |  |
| CC(C)C.COCCC(=O)OC | -28 ± 2 | 334 ± 2 |  |